Reactions found by calculation (gas phase, no zero-point energy; products apart; closed-shell steps only)

Cl[C@H:1]1[CH2:2][N:3]2C[C@@H:4]12 → Cl/[CH:1]=[CH:4]/C[N:3]=[CH2:2] (rearrangement): broken C1-C2, N3-C4; Ea = 41 ± 1 kcal/mol, energy change -14 ± 1 kcal/mol

Cl[C@H:1]1[CH2:2][N:3]2C[C@@H:4]12 → C1[N:3]=[CH:4]1.Cl[CH:1]=[CH2:2] (retro-[2+2] cycloaddition): broken C1-C4, C2-N3; Ea = 58 ± 1 kcal/mol, energy change 27 ± 1 kcal/mol

C1[C@H]2[C@@H:2]([Cl:1])[CH2:3][N:4]12 → C1[C@@H]2[C@@H:2]([CH2:3][Cl:1])[N:4]12 (rearrangement): broken Cl1-C2, C3-N4; formed Cl1-C3, C2-N4; Ea = 63 ± 1 kcal/mol, energy change 6 ± 1 kcal/mol

CO/[C:1](C)=C(\F)[O:2][CH3:3] → CO[C:1](C)(C(F)=[O:2])[CH3:3] ([1,3] shift of a group): broken O2-C3; formed C1-C3; Ea = 44 ± 2 kcal/mol, energy change -38 ± 1 kcal/mol

CO/[C:2](F)=C(\C)O[CH3:1] → CO[CH:2](F)[C-](C)[O+]=[CH2:1] ([1,4] hydrogen shift): broken C1-H3; formed C2-H3; Ea = 58 ± 1 kcal/mol, energy change 42 ± 1 kcal/mol

CO/C(F)=[C:2](/[O:1]C)[CH3:3] → COC(F)=[C:2]=[CH2:3].C[OH:1] (loss of methanol): broken O1-C2, C3-H4; formed O1-H4; Ea = 80 ± 1 kcal/mol, energy change 32 ± 1 kcal/mol

C[C:1](C(F)O[NH2:3])=[O:2] → C[C@@:1]1([OH:2])[C@@H](F)O[NH:3]1 (rearrangement): broken N3-H4; formed C1-N3, O2-H4; Ea = 50 ± 1 kcal/mol, energy change 10 ± 1 kcal/mol

CC(=[O:1])[CH:2](F)[O:3][NH2:4] → C/C([OH:1])=[CH:2]/F.[O:3]=[NH:4] (fragmentation): broken C2-O3, N4-H5; formed O1-H5; Ea = 56 ± 1 kcal/mol, energy change 41 ± 1 kcal/mol

NOC(F)C([CH3:1])=[O:2] → NOC(F)C(=[CH2:1])[OH:2] ([1,3] hydrogen shift): broken C1-H3; formed O2-H3; Ea = 72 ± 1 kcal/mol, energy change 10 ± 1 kcal/mol

CC(=[O:1])[CH:2](F)ON → C/C([OH:1])=[C:2](\F)ON ([1,3] hydrogen shift): broken C2-H3; formed O1-H3; Ea = 74 ± 1 kcal/mol, energy change 15 ± 1 kcal/mol

C[N:1]1[PH:2]NC[C:3]1=O → C/[N:1]=[P:2]/NC[CH:3]=O (rearrangement): broken N1-C3, P2-H4; formed C3-H4; Ea = 63 ± 1 kcal/mol, energy change 24 ± 1 kcal/mol

C[N:1]1C(=[O:3])CN[PH:2]1 → C/[N:1]=C1/CN[PH:2][O:3]1 ([1,3] shift of a group): broken N1-P2; formed P2-O3; Ea = 71 ± 1 kcal/mol, energy change 11 ± 1 kcal/mol

CN1PN[CH2:1]C1=[O:2] → CN1PN[CH:1]=C1[OH:2] ([1,3] hydrogen shift): broken C1-H3; formed O2-H3; Ea = 74 ± 1 kcal/mol, energy change 28 ± 1 kcal/mol

CN1C(=[O:2])CN[PH:1]1 → C[N+]1=C([OH:2])CN[P-:1]1 ([1,4] hydrogen shift): broken P1-H3; formed O2-H3; Ea = 79 ± 1 kcal/mol, energy change 46 ± 1 kcal/mol

C1NP[N:2]([CH3:1])C1=[O:3] → C1NP[N:2]=C1[O:3][CH3:1] ([1,3] shift of a group): broken C1-N2; formed C1-O3; Ea = 81 ± 1 kcal/mol, energy change 17 ± 1 kcal/mol

CN1P[NH:1][CH2:2][C:3]1=O → CN(P[N:1]=[CH2:2])[CH:3]=O (rearrangement): broken N1-H4, C2-C3; formed C3-H4; Ea = 112 ± 1 kcal/mol, energy change 19 ± 1 kcal/mol